Easiest reactions found, calculated (electronic energies, gas phase; products apart; ±0.015 eV)

Reactant: CC#CC(C)(C)CO
Product: C=O.CC=C=C(C)C
Barrier: 2.08 eV
Reaction energy: 0.95 eV

Reactant: CC#CC(C)(C)CO
Product: C/C(O)=C1/CC1(C)C
Barrier: 3.34 eV
Reaction energy: 0.00 eV

Reactant: CC#CC(C)(C)CO
Product: C/C=C1/OCC1(C)C
Barrier: 3.47 eV
Reaction energy: -0.19 eV

Reactant: CC#CC(C)(C)CO
Product: CC#CC(C)(C)C=O.[H][H]
Barrier: 3.96 eV
Reaction energy: 1.14 eV

Reactant: CC#CC(C)(C)CO
Product: C=O.CC#CC(C)C
Barrier: 4.04 eV
Reaction energy: 0.93 eV

Reactant: CC#CC(C)(C)CO
Product: CC#CCC(C)(C)O
Barrier: 4.31 eV
Reaction energy: -0.20 eV

Reactant: NC1=NCS1
Product: C=NC(N)=S
Barrier: 0.86 eV
Reaction energy: -0.27 eV

Reactant: NC1=NCS1
Product: C=S.N#CN
Barrier: 2.03 eV
Reaction energy: 0.89 eV

Reactant: NC1=NCS1
Product: N=C1NCS1
Barrier: 2.54 eV
Reaction energy: 0.02 eV

Reactant: C[C@@H]1[C@@H](O)CO[C@@H]1O
Product: C[C@@H](C=O)[C@@H](O)CO
Barrier: 1.86 eV
Reaction energy: 0.20 eV

Reactant: C[C@@H]1[C@@H](O)CO[C@@H]1O
Product: CO[C@H](O)[C@H](C)C=O
Barrier: 3.79 eV
Reaction energy: 0.34 eV

Reactant: C[C@@H]1[C@@H](O)CO[C@@H]1O
Product: CCC(O)OCC=O
Barrier: 3.85 eV
Reaction energy: 0.40 eV